Computed reactions and barriers (electronic energies, gas phase; reactants and products apart; ±0.6 kcal/mol)

O=[N+]([O-])C[C:1](O)=[O:2].[SiH4:3]>>O=[N+]([O-])C[CH:1](O)[O:2][SiH3:3]
broken Si3-H4; formed C1-H4, O2-Si3
barrier 40.2 kcal/mol; ΔE -28.3 kcal/mol

O=C(C[N+](=O)[O-])[OH:1].[SiH4:2]>>O=C(C[N+](=O)[O-])[O:1][SiH3:2].[H:3][H:4]
broken O1-H3, Si2-H4; formed O1-Si2, H3-H4
barrier 44.2 kcal/mol; ΔE -15.4 kcal/mol